Computed reactions, easiest found (gas phase, no zero-point energy; products apart; closed-shell steps only; from a machine-learned potential)

OCC1=C=NC(=S)CO1

| product | barrier (kJ/mol) | reaction energy (kJ/mol) | kind |
|---|---|---|---|
| C=C([S-])[N+]#CC(=O)CO | 92 ± 9 | -46 ± 3 | ring opening |
| S=C1COC2=C(N1)OC2 | 218 ± 3 | -90 ± 3 |  |


CCS[C@H](C)[C@H](C)O

| product | barrier (kJ/mol) | reaction energy (kJ/mol) | kind |
|---|---|---|---|
| C/C=C(/C)SCC.O | 297 ± 2 | 53 ± 2 | loss of water |
| C=CC(C)SCC.O | 304 ± 2 | 64 ± 2 | loss of water |
| C=C.C[C@@H](S)[C@H](C)O | 321 ± 3 | 107 ± 2 | loss of ethylene |
| C.CCSC(C)C=O | 383 ± 2 | 49 ± 2 | loss of methane |


CSN(CO)/C(N)=N/CN

| product | barrier (kJ/mol) | reaction energy (kJ/mol) | kind |
|---|---|---|---|
| C=O.CS/N=C(\N)NCN | 75 ± 3 | 81 ± 3 | loss of formaldehyde |
| C=S.NCN/C(N)=N/CO | 164 ± 3 | 97 ± 3 |  |
| CSN(CO)C(=N)/N=C/N.[H][H] | 228 ± 3 | 114 ± 3 | loss of hydrogen |


CN(CO)C(O)Cl

| product | barrier (kJ/mol) | reaction energy (kJ/mol) | kind |
|---|---|---|---|
| CNCO.O=CCl | 165 ± 2 | 61 ± 2 |  |
| C=O.CNC(O)Cl | 180 ± 2 | 80 ± 2 | loss of formaldehyde |